Isomers by computed energy, kJ/mol (gas phase, electronic energies; best shapes found; from a machine-learned potential)

| isomer | energy |
|---|---|
| C=C1N=C=CCC(F)C1=O | 0 |
| CC(=C=O)N=C=C/C=C\F | 27 ± 3 |
| CC1=NC2=C[C@@H]2[C@H](F)C1=O | 78 ± 3 |
| C[C@H]1N=C=C=C[C@H](F)C1=O | 102 ± 3 |
| C[C@@H]1N=C2C=C2[C@H](F)C1=O | 127 ± 3 |
| CC1=C2O[C@H]3C(=N1)[C@H]3[C@@H]2F | 253 ± 9 |

---

| isomer | energy |
|---|---|
| CC1(CN)CCCC1=O | 0 |
| C[C@@]12CC[C@@H](NC1)[C@@H]2O | 36 ± 3 |
| CC1(CN)CCC=C1O | 43 ± 3 |
| C[C@@]12CCC[C@]1(O)NC2 | 49 ± 3 |
| CC(CN)CCC=C=O | 104 ± 3 |

---

| isomer | energy |
|---|---|
| C=C1O[C@@H]2S[C@H](C=S)N[C@H]1S2 | 0 |
| C[C@@]12O[C@H]3S[C@@H]1N2[C@@H](C=S)S3 | 30 ± 3 |
| C=C1C=N[C@@H](C=S)S[C@H](S)O1 | 61 ± 3 |
| C=C([O-])/C=[NH+]\C(C=S)SC=S | 116 ± 3 |
| C=C1O[C@@H]2S[C@H]([C-]=S)[NH2+][C@H]1S2 | 263 ± 3 |

---

| isomer | energy |
|---|---|
| C=C(/C=N/C=S)CS | 0 |
| C=C1[C@@H](S)[C@@H]1/N=C\S | 102 ± 2 |
| C#CC(S)/C=N/CS | 107 ± 2 |

---

| isomer | energy |
|---|---|
| C[C@@]1([SiH3])CCO[C@H]2CC[C@]21C | 0 |
| C[C@]1([C@](C)([SiH3])CCO)C=CC1 | 87 ± 3 |
| C=C[C@]1(C)[CH-][OH+]CC[C@@]1(C)[SiH3] | 348 ± 3 |

---

| isomer | energy |
|---|---|
| O=C(O)CC(=O)C(=O)O | 0 |
| O=C(O)/C=C(\O)C(=O)O | 0 |
| O=C1CC(=O)C(O)(O)O1 | 38 ± 2 |
| O=C1CC(O)(O)OC1=O | 49 ± 2 |
| O=C1C=C(O)OC1(O)O | 79 ± 2 |
| O=C(O)CC1(O)OC1=O | 104 ± 2 |

---

| isomer | energy |
|---|---|
| C=CC1=CC(=O)OC1OCC | 0 |
| C=CC(=C=C=O)C(O)OCC | 193 ± 2 |
| C=C[C@@]1(C#CO)O[C@@H]1OCC | 339 ± 2 |

---

| isomer | energy |
|---|---|
| CCC1(C)CCCSC1 | 0 |
| CCC1CCCCSC1 | 23 ± 3 |
| C=CCSCC(C)CC | 90 ± 3 |

---

| isomer | energy |
|---|---|
| CC(CCF)C1=N[SiH2]1 | 0 |
| C/C(=C/N=[SiH2])CCF | 21 ± 2 |
| C/C(CCF)=C1/N[SiH2]1 | 22 ± 2 |
| C/C(CCF)=C1/[NH2+][SiH-]1 | 66 ± 2 |

---

| isomer | energy |
|---|---|
| CN1NC(=O)C(Cl)C1=S | 0 |
| CN1N=CC(O)(Cl)C1=S | 12 ± 3 |
| CN1NC(Cl)C(=O)C1=S | 46 ± 3 |
| CN1NC=C(Cl)OC1=S | 115 ± 3 |
| C=NC(=S)[C@@]1(Cl)O[C@H]1N | 115 ± 3 |
| CN1N[C@@H]2O[C@]2(Cl)C1=S | 131 ± 3 |
| CN1N2[C@@H]3O[C@]3(Cl)[C@@]12S | 337 ± 3 |